Computed barriers for different R in [R]C(C)=C=O with methanethiol (addition) (gas phase, no zero-point energy; relative to separate molecules; lowest routes found; from a machine-learned potential, ±0.03 eV)

R = trimethylsilyl: CC(=C=O)[Si](C)(C)C.CS → CSC(=O)C(C)[Si](C)(C)C

R,barrier / eV,reaction energy / eV
hydroxy,1.10,-2.04
H,1.31,-1.60
allyl,1.37,-1.64
2-oxopropyl,1.38,-1.60
cyclobutyl,1.45,-1.63
trimethylsilyl,1.50,-1.29